Isomers, calculated energies in kcal/mol (electronic energies, gas phase; best shapes found)

CO[C@H]1NCN[C@@H]1F < C=N[C@H](OC)[C@H](N)F < C=N[C@H](F)[C@H](N)OC
0.0, 10.4 ± 0.6, 12.3 ± 0.6

CC[C@]1(C)C[C@@H]1C=O < C/C=C(\C)C/C=C\O < C/C=C(\C)C/C=C/O < C=C(CC)C/C=C/O
0.0, 3.0 ± 0.3, 5.7 ± 0.3, 5.9 ± 0.3

CC[C@H]1OCC[C@@H]1P < C/C=C/OCCCP < C=CCOCCCP < PCCCOC1CC1 < CC[CH-]/[O+]=C/CCP
0.0, 15.6 ± 0.6, 21.6 ± 0.6, 26.9 ± 0.6, 67.9 ± 0.6

C#C[Si](O)(C#CC)OCC < C=C1O[Si]1(C#CC)OCC < C=C=C1C(=C)[Si]1(O)OCC < C#C[Si]1(OCC)O/C1=C/C
0.0, 26.7 ± 0.7, 31.7 ± 0.7, 33.9 ± 0.7

C/N=C/CCC(=N)O < C=NCCCC(=N)O < C/N=C\CCC(=N)O < CN1CCCC(=O)N1 < CN(N)CCC=C=O
0.0, 3.4 ± 0.6, 4.2 ± 0.6, 5.7 ± 0.6, 38.9 ± 0.6

CSC/C=C(/F)C(C)=O < COC1(C)SCC=C1F < C=C(OC)/C(F)=C\CS
0.0, 3.7 ± 0.6, 21.0 ± 0.6

C[C@H]1CC[C@H](CO)C1 < CC1CCCOCC1 < C=CC(C)CCCO < C[C@H]1C[C@@H]1CCCO
0.0, 8.1 ± 0.3, 16.8 ± 0.3, 22.1 ± 0.3

C=C=C(B(C)O)C(C)N < C[B-]1=CCCC(N)C1=[OH+] < C=C(BC)/C(O)=C(\C)N < C=C1B(C)[C@]1(O)[C@H](C)N < C=[BH-]C(=C)C(=[OH+])C(C)N
0.0, 29.7 ± 0.6, 34.3 ± 0.6, 64.8 ± 0.6, 82.6 ± 0.6

CC(=N)[C@H]1CC[C@@H](C)OC1=O < C/C=C/CC(C(C)=N)C(=O)O < CC(=N)C(C=O)CCC(C)=O < C=C1N[C@]2(O)O[C@H](C)CC[C@H]12 < CC(=N)C(=C=O)CCC(C)O
0.0, 8.4 ± 0.8, 16.6 ± 0.8, 25.5 ± 0.8, 27.1 ± 0.8

C=C1CC(=O)N(S)CC1=C < C=C1CO/C(=N\S)CC1=C < C=C(C=C=NS)C(=C)CO < C=C1CO[C@]2(N=S)C[C@]12C
0.0, 13.2 ± 0.7, 42.6 ± 0.8, 44.4 ± 2.1